Computed reactions, easiest found (gas phase, no zero-point energy; reactants and products apart; closed-shell steps only; from a machine-learned potential)

**CC1CN/C1=C\CC#N**
* C[C@@H]1CN=C1[C@@H]1CC1=N, barrier 64 ± 1 kcal/mol, ΔE = 36 ± 1 kcal/mol

**C1CC2NN2C1.C=C=NC#CC**
* C=C(N=C=CC)C12CCCN1N2, barrier 63 ± 1 kcal/mol, ΔE = -41 ± 1 kcal/mol  (addition)
* C=C(N=C=CC)[C@@H]1CCN2N[C@H]12, barrier 68 ± 1 kcal/mol, ΔE = -42 ± 1 kcal/mol  (addition)

**CCC(O)=S**
* CCC(=O)S, barrier 29 ± 1 kcal/mol, ΔE = -2 ± 1 kcal/mol  ([1,3] hydrogen shift)
* C/C=C(\O)S, barrier 62 ± 1 kcal/mol, ΔE = 15 ± 1 kcal/mol  ([1,3] hydrogen shift)
* CC.O=C=S, barrier 79 ± 1 kcal/mol, ΔE = -9 ± 1 kcal/mol  (loss of ethane)
* CC=C=S.O, barrier 81 ± 1 kcal/mol, ΔE = 31 ± 1 kcal/mol  (loss of water)

**C=NN1C=CCC1N**
* C#N.NC1CCC=N1, barrier 39 ± 1 kcal/mol, ΔE = -17 ± 1 kcal/mol  (loss of hydrogen cyanide)
* C=NN/C=C\CC=N, barrier 52 ± 1 kcal/mol, ΔE = 8 ± 1 kcal/mol
* C/N=N\C=C/CC=N, barrier 53 ± 1 kcal/mol, ΔE = 20 ± 1 kcal/mol
* C#N.NC1CC=CN1, barrier 62 ± 1 kcal/mol, ΔE = -11 ± 1 kcal/mol  (loss of hydrogen cyanide)
* C=Nn1cccc1.N, barrier 63 ± 1 kcal/mol, ΔE = -2 ± 1 kcal/mol  (loss of ammonia)
* N[C@@H]1C=C[C@@H]2CNN12, barrier 70 ± 2 kcal/mol, ΔE = 12 ± 1 kcal/mol